Loss of hydrogen fluoride: 5 computed examples (gas phase, electronic energies; products apart; closed-shell steps only; machine-learned potential, ±0.7 kcal/mol)

reaction energy, barrier in kcal/mol
C=C=C(/C(C)=N/C)C(C)(N)F>>C=C=C(C(C)=N)/C(C)=N/C.F  12.8  46.3
COC(F)=C=C(C)S>>COC#CC(C)=S.F  16.8  42.6
C=C=CC(C)F>>C=C=C=CC.F  21.2  69.8
CC(O)=C=C(F)[Si]1(C)C=C1>>CC(=O)C#C[Si]1(C)C=C1.F  -5.5  30.9
CC(F)(S)/C(=N\O)C(N)(N)S>>C=C(S)/C(=N\O)C(N)(N)S.F  11.0  49.1